Calculated reactions, lowest barriers found (electronic energies, gas phase; relative to separate molecules; ±0.03 eV)

CC#CNC#N.O=C=C(O)F
→ C/C=C(\NC#N)C(=O)C(=O)F: barrier 0.45 eV   ΔE -3.90 eV